Lowest calculated barriers found (electronic energies, gas phase; from a machine-learned potential, ±0.03 eV)

product, barrier, reaction energy (eV)

**C=C=C/N=C(/C)C(C)=O**
C=C1C=NC(C)=C(C)O1	0.74	-1.13
C=C=C=N/C(C)=C(/C)O	1.55	0.28
C=CC=[N+]=C(C)C(=C)[O-]	1.90	0.99
C=CC1N=C(C)C(=C)O1	2.11	-1.09
C=C(C)/C=N\C(C)=C=O	2.37	-0.19
C=C/C=N\C(=C)C(C)=O	2.42	-0.72
C=C=C/N=C(/C)C(=C)O	2.92	0.40